Loss of hydrogen fluoride, calculated (gas phase, electronic energies; relative to the pair in contact; products in contact; closed-shell steps only; ±2 kJ/mol)

(barrier, reaction energy; kJ/mol)
OCCF.[Cl-] → CC=O.F.[Cl-]: 205, -67
OCCF.[Br-] → CC=O.F.[Br-]: 222, -65
O=N[O-].OCC(F)F → F.O/C=C/F.O=N[O-]: 238, 10
OCC(F)(F)F.[Br-] → F.O=CC(F)F.[Br-]: 342, 57
OCOC(F)(F)F.[Cl-] → C=O.F.[O-]C(F)(F)Cl: 362, 58